Calculated relative energies of isomers, kJ/mol (gas phase, electronic energies; best shapes found; machine-learned potential, ±3 kJ/mol)

C#C[C@@]1(Br)N[C@]1(C)C=O  0
C#C/C(Br)=[NH+]\C(C)=C\[O-]  19
C=C1N2[C@](C)(C=O)[C@@]12Br  34